Loss of formaldehyde, calculated (gas phase, electronic energies; products apart; closed-shell steps only)

reaction energy, barrier in kJ/mol
- C=C(SCO)C(C)(C)CO → C=O.CC(=S)C(C)(C)CO: 58 ± 3, 149 ± 3
- C=C(C#CN)COC → C=C(C)C#CN.C=O: 34 ± 2, 207 ± 2
- C/C=C/C(COC)OC → C=O.CC/C=C/COC: 45 ± 2, 208 ± 2
- COC(C)C(=C=S)N(C)N → C/C=C(/C=S)N(C)N.C=O: 19 ± 3, 225 ± 3
- COC(Cl)/C=C1\C=NN1 → C=O.Cl/C=C\C1C=NN1: 62 ± 3, 238 ± 3
- C/C(Br)=C1\OCOC1N → C=O.CC(Br)C(=O)C=N: 65 ± 3, 293 ± 3
- COCS/C(C)=C(\C)CO → C/C=C(/C)SCOC.C=O: 71 ± 3, 309 ± 3
- O=CCCCCl → C=CCCl.C=O: 140 ± 2, 336 ± 2
- COC(=O)C[NH2+][BH2-]O → C=O.O=CC[NH2+][BH2-]O: 149 ± 2, 337 ± 2
- COC(=O)C(Cl)CCC(F)F → C=O.O=CC(Cl)CCC(F)F: 143 ± 3, 346 ± 3
- C=C(CO)[C@H](C)[C@H]([SiH3])OCF → C=C[C@H](C)[C@H]([SiH3])OCF.C=O: 89 ± 3, 387 ± 3
- NC(=O)C(Cl)CCCCO → C=O.CCCC(Cl)C(N)=O: 75 ± 3, 390 ± 3
- N#CCC(Cl)CCCO → C=O.CCC(Cl)CC#N: 76 ± 3, 394 ± 3
- CC(=O)CCC(Cl)CCO → C=O.CC(=O)CCC(C)Cl: 75 ± 3, 400 ± 3
- C=C(CO)C(=O)C#CC=O → C=CC(=O)C#CC=O.C=O: 90 ± 2, 402 ± 2
- CCCN(S)C(C)(C)CO → C=O.CCCN(S)C(C)C: 82 ± 3, 405 ± 3
- OCCC(Cl)C(F)(F)F → C=O.CC(Cl)C(F)(F)F: 79 ± 3, 406 ± 3
- CC(=O)OCCC(Cl)B(O)O → C=O.CC(=O)CC(Cl)B(O)O: 148 ± 3, 430 ± 3
- COC(=O)C(Cl)CCP(C)C → C=O.CP(C)CCC(Cl)[C]O: 340 ± 3, 443 ± 3
- COC(=O)C(Cl)CCCC(=O)O → C=O.O=C(O)CCCC(Cl)[C]O: 341 ± 4, 456 ± 4